Calculated relative energies of isomers, kJ/mol (electronic energies, gas phase; best shapes found; machine-learned potential)

C=C(C(=N)Cl)C(=O)Cl < N=C=C(CCl)C(=O)Cl < N=C(Cl)C(=C=O)CCl < O=C(Cl)C1=C(Cl)NC1 < N=C(Cl)C1(Cl)CC1=O
0, 19 ± 2, 21 ± 2, 58 ± 2, 140 ± 3

---

OC1C[SH+]1 < OCC=[SH+] < C=[S+]CO < [OH2+]/C=C/S < [SH2+]C1CO1
0, 19 ± 1, 38 ± 1, 102 ± 1, 144 ± 1

---

C=C(C)[C@H]1SC[C@H]1N < C=C(C)CSCC=N ≈ C=C(C)C(C=N)SC < CC(C)=CC(N)C=S
0, 1 ± 2, 1 ± 2, 9 ± 2

---

N/C=C\C(CN)CC=O < N/C=C/C(CN)CC=O < C=COC(N)/C=C/CN < C[C@H]1N[C@H](/C=C/CN)O1
0, 5 ± 3, 69 ± 3, 91 ± 3